Calculated relative energies of isomers, eV (gas phase, no zero-point energy; best shapes found; machine-learned potential)

NC(=O)C1=CCC(CF)CS1 < C=C[C@@H]1S[C@@H](CCF)NC1=O < NC(=O)/C=C/CC(C=S)CF < NC(=O)/C=C\CC(C=S)CF < C=CC(S/C=C\CF)C(N)=O < C=CC(S/C=C\CF)C(=N)O < C=C/C=C(/N)OC(C=S)CF
0.00, 0.57 ± 0.03, 0.97 ± 0.03, 0.98 ± 0.03, 1.20 ± 0.03, 1.71 ± 0.03, 2.36 ± 0.03

CC(=S)/C(C)=C\N < C/C(S)=C(\C)C=N < CC(=S)C(C)C=N < C=C(S)/C(C)=C\N
0.00, 0.42 ± 0.02, 0.46 ± 0.02, 0.57 ± 0.02

N#CC/C=C/CC(C=S)c1ccncc1 ≈ C1=NCC=C(S/C=C/c2ccncc2)C1 < C=CC(CC#N)S/C=C/c1ccncc1 < N#CC/C=C\CC(C=S)c1ccncc1
0.00, 0.00, 0.01 ± 0.05, 0.04 ± 0.05

NC(=O)C(=C=O)OCF < NC1=C(C(=O)O)OC1F < NC(=O)C(F)OC=C=O < N=C(O)C(F)OC=C=O < N[C@@]1(O)C(=C=O)O[C@H]1F < N=C(O)C(F)OC#CO
0.00, 0.13 ± 0.03, 0.18 ± 0.03, 0.74 ± 0.03, 1.32 ± 0.03, 2.18 ± 0.03

C=CC(CC(=O)O)SC1C=CC=C1 < C#CCC(C=S)C/C=C/CC(=O)O < C#CC/C=C/SC(C=C)CC(=O)O
0.00, 1.28 ± 0.04, 1.41 ± 0.04

C=C=CSCC(C)(O)N=N < C=C=CSC(NN)C(=C)O < C=C=CS[C@@H]1N(N)[C@]1(C)O < C=C=CS[C-]1N([NH3+])C1(C)O
0.00, 0.31 ± 0.03, 0.67 ± 0.03, 2.80 ± 0.03